Easiest reactions found, calculated (gas phase, no zero-point energy; relative to the pair in contact; products in contact; closed-shell steps only; machine-learned potential, ±7 kJ/mol)

reactant: C=[N+]([O-])[O-].COC(=O)/C=C\c1ccc(Cl)cc1
product: C=O.O=[C-]/C=C\c1ccc(Cl)cc1.[CH2-][N+](=O)O
reaction energy: 238 kJ/mol
barrier: 382 kJ/mol